Easiest reactions found, calculated (gas phase, electronic energies; products apart; closed-shell steps only; machine-learned potential)

reaction, barrier, reaction energy (kJ/mol)
CN1C=C(N)CC(=O)O1>>C=C(N)/C=N/C.O=C=O  31 ± 3  -176 ± 3
CN1CC[C@@](N)(O)[C@@H](Cl)C1>>CN1CCC(=O)C(Cl)C1.N  178 ± 3  62 ± 3
CN1CC[C@@](N)(O)[C@@H](Cl)C1>>CN1CCC(=N)C(Cl)C1.O  259 ± 3  66 ± 3
CN1CC[C@@](N)(O)[C@@H](Cl)C1>>C=C[C@@](N)(O)[C@@H](Cl)CNC  303 ± 3  98 ± 3
CN1CC[C@@](N)(O)[C@@H](Cl)C1>>CN1CC=C(O)C(Cl)C1.N  349 ± 3  94 ± 3
CN1CC[C@@](N)(O)[C@@H](Cl)C1>>CN(CCCl)CCC(N)=O  351 ± 3  3 ± 3
CN1CC[C@@](N)(O)[C@@H](Cl)C1>>CN(CCCl)CCC(=N)O  364 ± 3  64 ± 3
C/C(C=O)=C(/C)OC(=O)F>>CC(=O)C(C)(C=O)C(=O)F  232 ± 3  -16 ± 3
C/C(C=O)=C(/C)OC(=O)F>>C=C=C(C)C=O.O=C(O)F  243 ± 3  106 ± 3
C/C(C=O)=C(/C)OC(=O)F>>C/C(F)=C(/C)C=O.O=C=O  249 ± 3  -52 ± 3
C/C(C=O)=C(/C)OC(=O)F>>C=C(C=O)C(C)=O.O=CF  257 ± 3  83 ± 3
C/C(C=O)=C(/C)OC(=O)F>>C[C@@]1(C=O)C[C@H]1OC(=O)F  296 ± 3  38 ± 3
C=C/N=C(\N)C(=C)CC>>C=C(CC)C(=N)/N=C\C  134 ± 3  3 ± 3
CC#CC1=C(C)C(O)CNN1>>C=N.CC#CC(=N)/C(C)=C\O  168 ± 3  12 ± 3
CC#CC1=C(C)C(O)CNN1>>C=N.CC#CC(=N)/C(C)=C/O  175 ± 3  49 ± 3
CC#CC1=C(C)C(O)CNN1>>CC#C[C-]1[NH2+]NCC(O)=C1C  236 ± 3  192 ± 3
CC#CC1=C(C)C(O)CNN1>>CC#CC(=N)[C@@H](C)[C@H](O)C=N  268 ± 3  -63 ± 3
CC#CC1=C(C)C(O)CNN1>>CC#CC(=N)[C@@H](C)[C@@H](O)C=N  279 ± 3  -54 ± 3
CC#CC1=C(C)C(O)CNN1>>CC#CC1=C(C)C(O)[CH-]N[NH2+]1  306 ± 3  291 ± 3
C=C=C(OC=C)/C(=N/C)SC>>C/N=C(/C#CCCC=O)SC  135 ± 3  -91 ± 3
C=C=C(OC=C)/C(=N/C)SC>>C=C1CC=[O+][C-]1/C(=N/C)SC  146 ± 3  8 ± 9
C=C=C(OC=C)/C(=N/C)SC>>C=COC(=C=NC)C=C.C=S  199 ± 3  105 ± 3
C=C=C(OC=C)/C(=N/C)SC>>C.C=C=C(OC=C)C(=S)N=C  292 ± 3  62 ± 3
C=C=C(OC=C)/C(=N/C)SC>>C#CC(=O)/C(=N/C)SC.C=C  351 ± 3  43 ± 3